Computed reactions, easiest found (gas phase, no zero-point energy; products apart; machine-learned potential)

From C=CN(C)[C@@H]1CN[C@]1(C)N

| product | reaction energy (kJ/mol) | barrier (kJ/mol) | kind |
|---|---|---|---|
| C=CN(C)C(CN)C(C)=N | -41 ± 3 | 227 ± 3 |  |
| C=CN(C)C1CN=C1C.N | 51 ± 3 | 247 ± 3 | loss of ammonia |
| C=CN(C)/C=C(/C)N.C=N | 55 ± 3 | 266 ± 3 | retro-[2+2] cycloaddition |
| C=C[NH+](C)C1[CH-]NC1(C)N | 323 ± 3 | 340 ± 3 | [1,3] hydrogen shift |


From O=C=C/C=C/C1CO1

| product | reaction energy (kJ/mol) | barrier (kJ/mol) | kind |
|---|---|---|---|
| O=C=CC/C=C\C=O | -74 ± 1 | 204 ± 8 |  |
| O=C1C=CC=CCO1 | -166 ± 1 | 228 ± 2 | [1,5] shift of a group |
| O=C=CC=C=CCO | 12 ± 1 | 303 ± 2 |  |
| O=C/C=C\C=C1\CO1 | 21 ± 1 | 324 ± 1 | [1,5] hydrogen shift |
| OC1=CC1/C=C1/CO1 | 211 ± 1 | 357 ± 1 |  |